Easiest reactions found, calculated (gas phase, electronic energies; products apart; closed-shell steps only)

Reactant: CN(C)OC(CN)CO
Product: C=NC.NCC(O)CO
Reaction energy: -73 ± 3 kJ/mol
Barrier: 260 ± 3 kJ/mol

Reactant: CN(C)OC(CN)CO
Product: CN(C)O[C-](C[NH3+])CO
Reaction energy: 255 ± 3 kJ/mol
Barrier: 298 ± 3 kJ/mol

Reactant: CN(C)OC(CN)CO
Product: C=C(CN)ON(C)C.O
Reaction energy: 40 ± 3 kJ/mol
Barrier: 324 ± 3 kJ/mol

Reactant: CN(C)OC(CN)CO
Product: CNC.NCC(O)C=O
Reaction energy: -91 ± 3 kJ/mol
Barrier: 350 ± 9 kJ/mol

Reactant: CN(C)OC(CN)CO
Product: C=O.CN(C)OCCN
Reaction energy: 95 ± 3 kJ/mol
Barrier: 402 ± 3 kJ/mol

Reactant: CN(C)OC(CN)CO
Product: C=N.CN(C)OCCO
Reaction energy: 106 ± 3 kJ/mol
Barrier: 487 ± 3 kJ/mol

---

Reactant: C/C=C(\Br)C#CF
Product: C[C@H]1C2=C(F)[C@@]21Br
Reaction energy: 97 ± 2 kJ/mol
Barrier: 207 ± 2 kJ/mol

Reactant: C/C=C(\Br)C#CF
Product: CC=C=C=C(F)Br
Reaction energy: -18 ± 2 kJ/mol
Barrier: 211 ± 2 kJ/mol

---

Reactant: CC#CO/C(CON)=N/C
Product: C=C(NC)OC#CC.N=O
Reaction energy: 118 ± 3 kJ/mol
Barrier: 216 ± 3 kJ/mol

Reactant: CC#CO/C(CON)=N/C
Product: CC#CO/C(C=O)=N/C.N
Reaction energy: -127 ± 3 kJ/mol
Barrier: 238 ± 3 kJ/mol

Reactant: CC#CO/C(CON)=N/C
Product: C=NC(=C)OC#CC.NO
Reaction energy: 69 ± 3 kJ/mol
Barrier: 327 ± 3 kJ/mol

---

Reactant: CN[C@@H]1[C@H](Br)N(CN)[C@@H]1ON
Product: C=N.CN[C@@H]1[C@H](Br)N[C@@H]1ON
Reaction energy: 94 ± 3 kJ/mol
Barrier: 300 ± 3 kJ/mol

Reactant: CN[C@@H]1[C@H](Br)N(CN)[C@@H]1ON
Product: CN/C=C\Br.NC/N=C/ON
Reaction energy: 45 ± 3 kJ/mol
Barrier: 307 ± 9 kJ/mol

---

Reactant: CONC(N)CBr
Product: CO[N-]C([NH3+])CBr
Reaction energy: 217 ± 2 kJ/mol
Barrier: 236 ± 2 kJ/mol

Reactant: CONC(N)CBr
Product: CO/N=C/CBr.N
Reaction energy: 31 ± 2 kJ/mol
Barrier: 237 ± 2 kJ/mol

Reactant: CONC(N)CBr
Product: CO.N=C(N)CBr
Reaction energy: -120 ± 2 kJ/mol
Barrier: 258 ± 2 kJ/mol

Reactant: CONC(N)CBr
Product: Br.C=C(N)NOC
Reaction energy: 71 ± 2 kJ/mol
Barrier: 262 ± 2 kJ/mol

---

Reactant: C=CC(C)(C=N)/C=C/CC
Product: C#N.C/C=C(C)/C=C/CC
Reaction energy: 6 ± 3 kJ/mol
Barrier: 174 ± 3 kJ/mol

Reactant: C=CC(C)(C=N)/C=C/CC
Product: C#N.C=C/C(C)=C\CCC
Reaction energy: 16 ± 3 kJ/mol
Barrier: 182 ± 3 kJ/mol

Reactant: C=CC(C)(C=N)/C=C/CC
Product: C#N.C=C/C(C)=C/CCC
Reaction energy: 14 ± 3 kJ/mol
Barrier: 182 ± 3 kJ/mol

Reactant: C=CC(C)(C=N)/C=C/CC
Product: C#CCC.C/C=C(/C)C=N
Reaction energy: 122 ± 3 kJ/mol
Barrier: 278 ± 3 kJ/mol

Reactant: C=CC(C)(C=N)/C=C/CC
Product: C#C.CCC/C=C(/C)C=N
Reaction energy: 142 ± 3 kJ/mol
Barrier: 288 ± 3 kJ/mol

Reactant: C=CC(C)(C=N)/C=C/CC
Product: C#C.CC/C=C/C(C)=C\N
Reaction energy: 142 ± 3 kJ/mol
Barrier: 300 ± 3 kJ/mol

Reactant: C=CC(C)(C=N)/C=C/CC
Product: C=C[C@]1(C)C=N[C@H](CC)C1
Reaction energy: -75 ± 3 kJ/mol
Barrier: 352 ± 3 kJ/mol

Reactant: C=CC(C)(C=N)/C=C/CC
Product: CC/C=C/C1(C)C=NCC1
Reaction energy: -70 ± 3 kJ/mol
Barrier: 362 ± 3 kJ/mol

Reactant: C=CC(C)(C=N)/C=C/CC
Product: C#N.C=CC(C)/C=C/CC
Reaction energy: 37 ± 3 kJ/mol
Barrier: 389 ± 4 kJ/mol

---

Reactant: CC(C)CC(=N)F
Product: CC(C)CC#N.F
Reaction energy: 12 ± 2 kJ/mol
Barrier: 203 ± 2 kJ/mol

Reactant: CC(C)CC(=N)F
Product: CC(C)C=C=N.F
Reaction energy: 129 ± 2 kJ/mol
Barrier: 259 ± 2 kJ/mol

Reactant: CC(C)CC(=N)F
Product: C=C(N)F.C=CC
Reaction energy: 149 ± 2 kJ/mol
Barrier: 260 ± 2 kJ/mol

Reactant: CC(C)CC(=N)F
Product: CC(C)/C=C(/N)F
Reaction energy: 47 ± 2 kJ/mol
Barrier: 308 ± 2 kJ/mol

Reactant: CC(C)CC(=N)F
Product: C[C@@H]1C[C@@](N)(F)C1
Reaction energy: 40 ± 2 kJ/mol
Barrier: 415 ± 2 kJ/mol

Reactant: CC(C)CC(=N)F
Product: CC(C)C.N#CF
Reaction energy: 156 ± 2 kJ/mol
Barrier: 447 ± 2 kJ/mol

---

Reactant: COCCC([SiH3])OC(C)(C)F
Product: C=C(C)OC([SiH3])CCOC.F
Reaction energy: 82 ± 3 kJ/mol
Barrier: 216 ± 3 kJ/mol

Reactant: COCCC([SiH3])OC(C)(C)F
Product: COCC[C@H]1O[C@@](C)(F)C[SiH2]1.[H][H]
Reaction energy: 32 ± 3 kJ/mol
Barrier: 333 ± 3 kJ/mol

Reactant: COCCC([SiH3])OC(C)(C)F
Product: C.CC(C)(F)OC([SiH3])CC=O
Reaction energy: -7 ± 3 kJ/mol
Barrier: 374 ± 9 kJ/mol

Reactant: COCCC([SiH3])OC(C)(C)F
Product: C.C=C(F)OC([SiH3])CCOC
Reaction energy: 115 ± 3 kJ/mol
Barrier: 514 ± 3 kJ/mol

---

Reactant: CS[SiH2]OC(=S)PO
Product: CS[SiH2]O.O=C1PS1
Reaction energy: 64 ± 2 kJ/mol
Barrier: 99 ± 2 kJ/mol

Reactant: CS[SiH2]OC(=S)PO
Product: CS[SiH2]O/C(S)=P\O
Reaction energy: 32 ± 2 kJ/mol
Barrier: 161 ± 2 kJ/mol

Reactant: CS[SiH2]OC(=S)PO
Product: CS[SiH2]OC1SP1O
Reaction energy: -60 ± 2 kJ/mol
Barrier: 190 ± 9 kJ/mol

Reactant: CS[SiH2]OC(=S)PO
Product: CS[SiH](O)OC(P)=S
Reaction energy: -115 ± 2 kJ/mol
Barrier: 218 ± 2 kJ/mol

Reactant: CS[SiH2]OC(=S)PO
Product: CS[Si@H]1O[C@@H](PO)S1
Reaction energy: -61 ± 2 kJ/mol
Barrier: 228 ± 2 kJ/mol

---

Reactant: CC(O[N+](=O)[O-])C(=O)O
Product: CC(=O)C(=O)O.O=NO
Reaction energy: -87 ± 3 kJ/mol
Barrier: 183 ± 3 kJ/mol

Reactant: CC(O[N+](=O)[O-])C(=O)O
Product: C=CC(=O)O.O=[N+]([O-])O
Reaction energy: 66 ± 3 kJ/mol
Barrier: 213 ± 3 kJ/mol

---

Reactant: CON(CF)C1(Cl)OC[SiH2]1
Product: CO[SiH2]CO/C(Cl)=N/CF
Reaction energy: -317 ± 3 kJ/mol
Barrier: 96 ± 3 kJ/mol

Reactant: CON(CF)C1(Cl)OC[SiH2]1
Product: C=O.CON(CF)C(=[SiH2])Cl
Reaction energy: 154 ± 3 kJ/mol
Barrier: 221 ± 3 kJ/mol

Reactant: CON(CF)C1(Cl)OC[SiH2]1
Product: FCN1OC[SiH2]COC1Cl
Reaction energy: -69 ± 3 kJ/mol
Barrier: 314 ± 3 kJ/mol

---

Reactant: CC/C(CCPC)=C(\O)F
Product: CCC(=C=O)CCPC.F
Reaction energy: 35 ± 3 kJ/mol
Barrier: 206 ± 3 kJ/mol

Reactant: CC/C(CCPC)=C(\O)F
Product: CCC(CCPC)C(=O)F
Reaction energy: -101 ± 3 kJ/mol
Barrier: 249 ± 3 kJ/mol

Reactant: CC/C(CCPC)=C(\O)F
Product: C.C=C(CCPC)C(=O)F
Reaction energy: -21 ± 3 kJ/mol
Barrier: 257 ± 3 kJ/mol

Reactant: CC/C(CCPC)=C(\O)F
Product: CC[C@H]1CCP(C)[C@@]1(O)F
Reaction energy: -99 ± 3 kJ/mol
Barrier: 341 ± 3 kJ/mol